Calculated reactions, lowest barriers found (gas phase, no zero-point energy; relative to separate molecules; products apart, ions in contact; closed-shell steps only)

CC1=NC1=N.CN=C=C(O)S
- CC1=NC1=[NH2+].CN=C=C(O)[S-]: barrier 4.6 ± 0.8 kcal/mol, reaction energy 3.0 ± 0.8 kcal/mol  (hydrogen transfer between molecules)
- C/N=C(\NC1N=C1C)C(O)=S: barrier 32.6 ± 0.8 kcal/mol, reaction energy -61.3 ± 0.8 kcal/mol  (addition)

* * *

C=C1C(=O)C1P.NC[C@@H]1O[C@H]1N
- C=C1[C@@H](P)C(=O)O[C@@H](CN)[C@@H]1N: barrier 18.8 ± 0.9 kcal/mol, reaction energy -89.3 ± 0.8 kcal/mol

* * *

C=CC1=C=C(F)OCC1(C)O
- C=CC1(C(C)=O)C=C(F)OC1: barrier 39.9 ± 0.8 kcal/mol, reaction energy -42.7 ± 0.8 kcal/mol
- C=C/C(C#CF)=C(/C)O.C=O: barrier 46.6 ± 0.8 kcal/mol, reaction energy 23.0 ± 0.8 kcal/mol  (retro-[4+2] cycloaddition)
- C=CC#C[C@@]1(F)OC[C@@]1(C)O: barrier 56.7 ± 2.1 kcal/mol, reaction energy -6.6 ± 0.8 kcal/mol  ([1,3] shift of a group)
- C=CC#CC(F)OCC(=C)O: barrier 63.3 ± 2.1 kcal/mol, reaction energy -3.5 ± 0.8 kcal/mol
- C=CC1=C=C(F)OC=C1C.O: barrier 72.2 ± 0.8 kcal/mol, reaction energy 6.8 ± 0.8 kcal/mol  (loss of water)
- C=C[C@@]12C=C(F)OC[C@]1(O)C2: barrier 74.5 ± 2.1 kcal/mol, reaction energy -27.7 ± 0.8 kcal/mol

* * *

CN1C=C(NN)C(O)C1
- [CH2-]/[N+](C)=C\C(=C/O)NN: barrier 54.5 ± 0.6 kcal/mol, reaction energy 39.6 ± 0.6 kcal/mol  (ring opening)
- CN1[C][C@@H](NN)[C@@H](O)C1: barrier 66.5 ± 0.6 kcal/mol, reaction energy 27.4 ± 0.6 kcal/mol  ([1,2] hydrogen shift)
- CN1C/C(=N/N)C(O)C1: barrier 72.4 ± 0.6 kcal/mol, reaction energy -8.8 ± 0.6 kcal/mol  ([1,3] hydrogen shift)
- CN(/C=[C-]/[NH2+]N)CC=O: barrier 76.1 ± 0.6 kcal/mol, reaction energy 66.4 ± 0.6 kcal/mol

* * *

CCC(C=O)O/C=C(\[SiH3])OC
- CC[C@@H]1CO[C@H](C(=[SiH2])OC)O1: barrier 51.3 ± 0.8 kcal/mol, reaction energy 16.2 ± 0.8 kcal/mol
- CCC=C=O.COC([SiH3])C=O: barrier 60.6 ± 0.8 kcal/mol, reaction energy 9.5 ± 0.8 kcal/mol
- CC/C(=C\O)O/C=C(\[SiH3])OC: barrier 74.3 ± 0.8 kcal/mol, reaction energy 7.9 ± 0.8 kcal/mol  ([1,3] hydrogen shift)

* * *

C#CC(C)(C(=C)[SiH3])C(N)=O
- C#CC(C)(C(=C)[SiH3])C(=N)O: barrier 48.0 ± 0.7 kcal/mol, reaction energy 14.3 ± 0.7 kcal/mol  ([1,3] hydrogen shift)
- C=C=C(C)C(=C)[SiH3].N=C=O: barrier 54.8 ± 0.7 kcal/mol, reaction energy 11.1 ± 0.8 kcal/mol  (loss of isocyanic acid)
- C#C[SiH3].C=C=C(C)C(N)=O: barrier 60.0 ± 0.7 kcal/mol, reaction energy 25.9 ± 0.7 kcal/mol
- C=C=C(C)C(N)=O.C=C=[SiH2]: barrier 71.2 ± 0.8 kcal/mol, reaction energy 47.8 ± 0.7 kcal/mol
- C#C[C@@]1(C)C(=O)NC[C@@H]1[SiH3]: barrier 80.9 ± 0.7 kcal/mol, reaction energy -9.1 ± 0.7 kcal/mol

* * *

C=C1O[C@@H](C)N[C@H]1C
- C=C(O)C(C)/N=C/C: barrier 45.8 ± 0.6 kcal/mol, reaction energy 7.1 ± 0.6 kcal/mol
- C/C=N/C(C)C(C)=O: barrier 48.7 ± 0.6 kcal/mol, reaction energy -2.5 ± 0.6 kcal/mol
- C=CNC(C)C(C)=O: barrier 55.5 ± 0.6 kcal/mol, reaction energy 2.0 ± 0.6 kcal/mol
- CC1CC1=O.CC=N: barrier 66.6 ± 0.6 kcal/mol, reaction energy 44.0 ± 0.6 kcal/mol

* * *

N#CC[C@@H]1[C@H]2CCC[C@@H]12
- N#CCC=C1CCCC1: barrier 70.7 ± 2.1 kcal/mol, reaction energy -5.0 ± 0.6 kcal/mol
- N#C/C=C/C1CCCC1: barrier 78.5 ± 0.6 kcal/mol, reaction energy -4.8 ± 0.6 kcal/mol
- [C]1C[C@@H]2[C@H]3CCC[C@@]23N1: barrier 95.6 ± 0.6 kcal/mol, reaction energy 39.7 ± 0.6 kcal/mol